Easiest reactions found, calculated (electronic energies, gas phase; reactants and products apart; machine-learned potential)

From C=CC1CO1.C=P(C)(C)C
→ C=CC1CCP(C)(C)(C)O1: barrier 42 ± 1 kcal/mol; energy change -58 ± 1 kcal/mol
→ C=P(C)(C)C[C@H](C)[C@H]1CO1: barrier 87 ± 1 kcal/mol; energy change -23 ± 1 kcal/mol  (addition)
→ C=P(C)(C)CCCC1CO1: barrier 90 ± 1 kcal/mol; energy change -23 ± 1 kcal/mol  (addition)


From COc1ccc([C@H]2O[C@H]2C#N)cc1
→ COc1ccc(CC(=O)C#N)cc1: barrier 53 ± 2 kcal/mol; energy change -20 ± 1 kcal/mol


From CNC[C@](C)(N)[C@@](C)(N)SN
→ CNCC(C)(N)C(C)=N.NS: barrier 40 ± 1 kcal/mol; energy change 18 ± 1 kcal/mol
→ CNC[C@](C)(N)[C@@H](N)CSN: barrier 74 ± 1 kcal/mol; energy change 5 ± 1 kcal/mol
→ C=[NH+][CH-][C@](C)(N)[C@@](C)(N)SN.[H][H]: barrier 75 ± 1 kcal/mol; energy change 60 ± 1 kcal/mol  (loss of hydrogen)
→ C.CNCC(=N)C(C)(N)SN: barrier 85 ± 2 kcal/mol; energy change 14 ± 1 kcal/mol  (loss of methane)